Calculated reactions, lowest barriers found (electronic energies, gas phase; reactants and products apart)

From Br.COC(=O)OC[N+](=O)[O-]

| product | barrier (kJ/mol) | reaction energy (kJ/mol) | kind |
|---|---|---|---|
| CO.O=C(Br)OC[N+](=O)[O-] | 151 ± 3 | +67 ± 3 |  |
| COC(=O)OCN=O.OBr | 195 ± 9 | +116 ± 3 |  |